Computed reactant, transition state and product (electronic energies, gas phase; machine-learned potential, ±6 kJ/mol)

CN(Cc1ccco1)C(=O)CC#N → CN1CC2(CC=CO2)N=C=CC1=O

Reactant (Å):
C -1.64 -1.66 0.06
C -0.15 -1.88 0.35
O 0.19 -2.77 1.11
N 0.73 -1.06 -0.29
C 2.15 -1.20 -0.03
C 0.32 0.10 -1.05
C -2.00 -2.03 -1.31
N -2.27 -2.30 -2.40
C 0.09 1.28 -0.16
C 0.11 1.45 1.19
C -0.22 2.82 1.42
C -0.41 3.38 0.20
O -0.23 2.45 -0.78
H -2.18 -2.29 0.76
H -1.92 -0.62 0.23
H 2.30 -2.05 0.63
H 2.54 -0.30 0.43
H 2.68 -1.37 -0.97
H -0.57 -0.11 -1.64
H 1.11 0.33 -1.77
H 0.33 0.69 1.92
H -0.30 3.32 2.37
H -0.67 4.36 -0.13

Transition state (Å), 268 kJ/mol above it:
C -1.47 -1.57 0.49
C -0.07 -1.93 0.55
O 0.32 -2.81 1.31
N 0.87 -1.23 -0.22
C 2.25 -1.71 -0.17
C 0.69 -0.08 -1.08
C -1.96 -0.79 -0.54
N -2.14 0.03 -1.36
C -0.06 1.04 -0.46
C -0.43 1.18 0.94
C -1.02 2.55 0.95
C -0.90 3.05 -0.28
O -0.26 2.14 -1.14
H -2.14 -2.11 1.14
H -1.10 0.30 1.19
H 2.26 -2.66 0.35
H 2.89 -1.01 0.35
H 2.63 -1.84 -1.19
H 0.21 -0.31 -2.04
H 1.68 0.31 -1.31
H 0.42 1.01 1.60
H -1.47 3.04 1.79
H -1.19 3.97 -0.75

Product (Å), at 182 kJ/mol:
C -1.30 -1.87 0.77
C 0.11 -2.23 0.52
O 0.60 -3.23 1.01
N 0.86 -1.38 -0.28
C 2.21 -1.86 -0.58
C 0.73 0.03 -0.67
C -1.76 -0.97 -0.08
N -1.67 -0.06 -0.89
C -0.56 0.83 -0.42
C -0.77 1.41 1.00
C -1.19 2.81 0.68
C -0.99 3.03 -0.61
O -0.48 1.95 -1.29
H -1.82 -2.27 1.61
H -1.51 0.83 1.55
H 2.21 -2.94 -0.61
H 2.92 -1.54 0.18
H 2.51 -1.46 -1.55
H 0.89 0.08 -1.75
H 1.54 0.59 -0.20
H 0.16 1.38 1.57
H -1.57 3.53 1.39
H -1.14 3.91 -1.21

Changing bonds at start, saddle and product (Å; atoms numbered as listed): C1-H15 1.09, 2.03, 2.81; N8-C9 4.83, 2.48, 1.50; C10-H15 3.05, 1.14, 1.09


CO/N=C1\CCC1(C)[SiH3] → C.CC1([SiH3])CC=C1N=O (loss of methane)

Reactant (Å):
C 1.26 -2.89 1.83
O 1.32 -1.51 1.51
N 0.28 -1.24 0.60
C 0.28 -0.01 0.28
C 1.06 1.21 0.69
C -0.04 2.06 -0.01
C -0.67 0.75 -0.61
C -2.15 0.53 -0.37
Si -0.20 0.52 -2.41
H 1.41 -3.50 0.95
H 2.06 -3.06 2.55
H 0.30 -3.13 2.29
H 2.04 1.27 0.20
H 1.20 1.35 1.76
H -0.72 2.53 0.71
H 0.31 2.81 -0.71
H -2.39 0.66 0.69
H -2.76 1.23 -0.95
H -2.44 -0.49 -0.65
H -0.91 1.52 -3.24
H -0.56 -0.84 -2.86
H 1.26 0.73 -2.57

Transition state (Å), 349 kJ/mol above it:
C 2.97 -0.71 0.52
O 1.11 -1.99 1.43
N 0.05 -1.78 0.76
C -0.27 -0.49 0.73
C 0.61 0.61 1.04
C -0.19 1.50 0.08
C -1.12 0.27 -0.26
C -2.58 0.47 0.15
Si -0.93 -0.37 -2.02
H 3.46 0.24 0.36
H 3.28 -1.28 1.38
H 2.76 -1.29 -0.37
H 1.67 0.17 0.68
H 0.87 0.90 2.05
H -0.73 2.31 0.57
H 0.38 1.91 -0.76
H -2.64 0.85 1.17
H -3.07 1.19 -0.51
H -3.13 -0.46 0.10
H -1.48 0.62 -2.96
H -1.63 -1.66 -2.19
H 0.52 -0.54 -2.29

Product (Å), at 133 kJ/mol:
C 3.46 -1.07 -0.15
O 0.42 -1.87 2.20
N -0.34 -1.65 1.27
C -0.41 -0.28 0.92
C 0.30 0.82 1.27
C -0.49 1.70 0.33
C -1.29 0.41 -0.10
C -2.78 0.44 0.23
Si -0.94 -0.08 -1.88
H 4.07 -0.18 -0.31
H 3.88 -1.66 0.66
H 3.45 -1.66 -1.06
H 2.45 -0.77 0.10
H 1.14 0.99 1.92
H -1.11 2.45 0.82
H 0.10 2.18 -0.46
H -2.93 0.77 1.26
H -3.31 1.12 -0.43
H -3.22 -0.55 0.12
H -1.62 0.87 -2.77
H -1.44 -1.44 -2.16
H 0.52 -0.03 -2.11

Bond lengths, start to saddle to product (Å; atoms in order): C1-O2 1.42, 2.43, 3.93; C5-H13 1.09, 1.20, 2.92; C1-H13 4.54, 1.57, 1.09